Calculated relative energies of isomers, kcal/mol (electronic energies, gas phase; best shapes found; from a machine-learned potential, ±0.5 kcal/mol)

isomer,energy
[O-]/C(=C\S)CO,0
O=C(C[O-])CS,14
[O-]/C(=C/O)CS,19